Easiest reactions found, calculated (gas phase, electronic energies; products apart; closed-shell steps only)

reactant: C=CC1(CO)CO1
product: C/C=C1\CO1.C=O
barrier: 238 ± 1 kJ/mol
reaction energy: 124 ± 1 kJ/mol

reactant: C=CC1(CO)CO1
product: C/C=C1/CO1.C=O
barrier: 242 ± 1 kJ/mol
reaction energy: 121 ± 1 kJ/mol

reactant: C=CC1(CO)CO1
product: C=C/C(=C\O)CO
barrier: 264 ± 1 kJ/mol
reaction energy: -60 ± 1 kJ/mol

reactant: C=CC1(CO)CO1
product: C[C@@H]1OC[C@]12CO2
barrier: 306 ± 1 kJ/mol
reaction energy: 43 ± 1 kJ/mol

reactant: C=CC1(CO)CO1
product: C=C=C(CO)CO
barrier: 314 ± 1 kJ/mol
reaction energy: 19 ± 1 kJ/mol

* * *

reactant: S=C1CCC1NS
product: [S-]NC1CCC1=[SH+]
barrier: 145 ± 9 kJ/mol
reaction energy: 119 ± 9 kJ/mol

reactant: S=C1CCC1NS
product: S=[NH+][C@@H]1CC[C@H]1[S-]
barrier: 163 ± 9 kJ/mol
reaction energy: 108 ± 9 kJ/mol

reactant: S=C1CCC1NS
product: S=C1CC(NS)C1
barrier: 213 ± 2 kJ/mol
reaction energy: 0 ± 2 kJ/mol

reactant: S=C1CCC1NS
product: SNC1CC=C1S
barrier: 251 ± 2 kJ/mol
reaction energy: 28 ± 2 kJ/mol

reactant: S=C1CCC1NS
product: CCC1C(=S)N1S
barrier: 357 ± 3 kJ/mol
reaction energy: 36 ± 2 kJ/mol

reactant: S=C1CCC1NS
product: CCC(=S)/C=N/S
barrier: 375 ± 2 kJ/mol
reaction energy: -58 ± 2 kJ/mol

* * *

reactant: C=C(F)[C@@](N)(Cl)[C@@H]1C=N1
product: C=C(F)C(=N)C1C=N1.Cl
barrier: 61 ± 3 kJ/mol
reaction energy: 53 ± 3 kJ/mol

reactant: C=C(F)[C@@](N)(Cl)[C@@H]1C=N1
product: [C-]#[N+]CC(N)(Cl)C(=C)F
barrier: 202 ± 3 kJ/mol
reaction energy: -80 ± 3 kJ/mol

reactant: C=C(F)[C@@](N)(Cl)[C@@H]1C=N1
product: N/C(Cl)=C(\F)CN1C=C1
barrier: 239 ± 3 kJ/mol
reaction energy: 172 ± 3 kJ/mol

reactant: C=C(F)[C@@](N)(Cl)[C@@H]1C=N1
product: C=C(F)[C@]1(Cl)N[C@@H]2N[C@@H]21
barrier: 255 ± 3 kJ/mol
reaction energy: 25 ± 3 kJ/mol

reactant: C=C(F)[C@@](N)(Cl)[C@@H]1C=N1
product: C1=NC1.C=C(F)C(=N)Cl
barrier: 270 ± 3 kJ/mol
reaction energy: 90 ± 3 kJ/mol

reactant: C=C(F)[C@@](N)(Cl)[C@@H]1C=N1
product: N[C@@]1(Cl)[C@H](F)C[C@]12C=N2
barrier: 368 ± 9 kJ/mol
reaction energy: 0 ± 3 kJ/mol

* * *

reactant: CC1=NN2SC(Cl)=COC2O1
product: Cc1nnco1.O=CC(=S)Cl
barrier: 77 ± 3 kJ/mol
reaction energy: -3 ± 3 kJ/mol

reactant: CC1=NN2SC(Cl)=COC2O1
product: CC(=O)/N=N\C1OC=C(Cl)S1
barrier: 230 ± 3 kJ/mol
reaction energy: 73 ± 3 kJ/mol

reactant: CC1=NN2SC(Cl)=COC2O1
product: C=C1N=NC(OCC(=S)Cl)O1
barrier: 321 ± 3 kJ/mol
reaction energy: 61 ± 3 kJ/mol